Calculated reactions, lowest barriers found (electronic energies, gas phase; products apart)

**CN1N(S)C=CC1(O)Cl**

| product | reaction energy (kcal/mol) | barrier (kcal/mol) | kind |
|---|---|---|---|
| Cl.Cn1c(=O)ccn1S | -10.8 ± 0.7 | 2.6 ± 0.6 | loss of hydrogen chloride |
| CN1N=C[C@H](S)[C@@]1(O)Cl | -20.3 ± 0.6 | 27.5 ± 2.1 | [1,3] shift of a group |
| C[NH+]1N([S-])C=CC1(O)Cl | +23.7 ± 0.7 | 32.2 ± 0.6 | [1,3] hydrogen shift |
| CN1N2S[C@H]2C[C@@]1(O)Cl | +2.9 ± 0.6 | 58.3 ± 0.6 |  |

**C[Si]1(O)C=C1[SiH3]**

| product | reaction energy (kcal/mol) | barrier (kcal/mol) | kind |
|---|---|---|---|
| C[SiH](O)C=C=[SiH2] | +16.5 ± 0.4 | 47.6 ± 0.4 |  |
| C=[Si](O)/C=C/[SiH3] | +15.1 ± 0.4 | 70.3 ± 0.4 |  |
| C=C([SiH3])[Si](=C)O | +16.9 ± 0.4 | 70.8 ± 0.4 |  |

**C[C@H]1SC=C[SiH2][C@@H](C)C1=O**

| product | reaction energy (kcal/mol) | barrier (kcal/mol) | kind |
|---|---|---|---|
| C/C=C1\O[C@H](C=S)[SiH2][C@H]1C | +26.4 ± 0.7 | 40.7 ± 0.7 | [3,3] sigmatropic shift |
| C=CC(=O)C(C)[SiH2]CC=S | +17.1 ± 0.7 | 48.8 ± 0.7 |  |
| CC1=C([O-])C(C)[SiH2]CC=[S+]1 | +28.9 ± 0.7 | 54.2 ± 0.7 | hydrogen shift |
| CC1=C(O)C(C)[SiH2]C=CS1 | +10.8 ± 0.7 | 67.7 ± 0.7 | [1,3] hydrogen shift |
| CC1=C(O)C(C)SC=C[SiH2]1 | +8.1 ± 0.7 | 71.9 ± 0.7 | [1,3] hydrogen shift |
| CCS/C=C\[SiH2]C(C)=C=O | +17.3 ± 0.7 | 89.0 ± 0.7 |  |

**C=CC(=C)/C(Br)=C/NC**

| product | reaction energy (kcal/mol) | barrier (kcal/mol) | kind |
|---|---|---|---|
| C=CC1=C(Br)C(NC)C1 | +8.2 ± 0.6 | 34.7 ± 0.6 | ring closure (ring of 4) |
| C=C/C(C)=C(/Br)C1CN1 | +9.3 ± 0.6 | 97.1 ± 0.6 |  |